Computed reactant, transition state and product (gas phase, electronic energies; ±0.7 kcal/mol)

C[C@H](O)C[C@H](N)[C@@H]1C[C@H]1O → C[C@H](O)C[C@H](N)CCC=O

Reactant (Å):
C 3.22 0.62 -0.93
C 2.17 0.18 0.07
O 2.50 -1.10 0.61
C 0.80 0.08 -0.57
C -0.35 -0.28 0.38
N -0.36 -1.67 0.85
C -1.68 0.02 -0.26
C -2.25 1.42 -0.22
C -2.85 0.34 0.61
O -4.13 -0.09 0.22
H 2.99 1.61 -1.32
H 4.20 0.67 -0.46
H 3.27 -0.08 -1.76
H 2.11 0.91 0.89
H 3.38 -1.05 0.98
H 0.58 1.06 -1.02
H 0.83 -0.65 -1.39
H -0.25 0.35 1.27
H -0.59 -2.28 0.07
H 0.58 -1.93 1.13
H -1.90 -0.55 -1.15
H -1.68 2.19 0.28
H -2.82 1.74 -1.08
H -2.68 0.36 1.68
H -4.20 -1.02 0.44

Transition state (Å), 71.4 kcal/mol above it:
C 3.16 0.52 -0.92
C 2.10 0.10 0.06
O 2.40 -1.19 0.60
C 0.73 0.02 -0.59
C -0.41 -0.36 0.37
N -0.46 -1.76 0.78
C -1.74 0.01 -0.23
C -2.22 1.47 -0.21
C -2.98 0.65 0.75
O -4.17 0.09 0.49
H 2.95 1.51 -1.32
H 4.14 0.56 -0.44
H 3.21 -0.18 -1.75
H 2.05 0.82 0.88
H 3.28 -1.16 0.98
H 0.52 1.00 -1.02
H 0.76 -0.70 -1.41
H -0.29 0.24 1.28
H -0.70 -2.33 -0.02
H 0.47 -2.05 1.07
H -2.02 -0.49 -1.16
H -1.52 2.19 0.19
H -2.77 1.79 -1.09
H -2.61 0.67 1.78
H -2.98 -0.57 0.27

Product (Å), at -15.6 kcal/mol:
C 2.96 1.11 -0.52
C 1.94 0.33 0.28
O 2.50 -0.90 0.75
C 0.71 -0.01 -0.54
C -0.41 -0.71 0.24
N -0.16 -2.12 0.52
C -1.74 -0.61 -0.51
C -2.39 0.77 -0.49
C -3.05 1.07 0.83
O -4.01 1.80 0.95
H 2.54 2.06 -0.85
H 3.84 1.32 0.09
H 3.27 0.53 -1.39
H 1.62 0.92 1.15
H 3.28 -0.70 1.26
H 0.34 0.93 -0.96
H 1.01 -0.64 -1.38
H -0.52 -0.21 1.20
H -0.21 -2.65 -0.34
H 0.78 -2.23 0.86
H -1.58 -0.91 -1.55
H -1.64 1.55 -0.65
H -3.14 0.89 -1.27
H -2.62 0.58 1.72
H -2.43 -1.34 -0.08

Changing bonds at start, saddle and product (Å; atoms numbered as listed): C7–C9 1.49, 1.70, 2.52; O10–H25 0.96, 1.38, 3.66; C7–H25 2.81, 1.46, 1.09